[1,6] hydrogen shift, calculated reaction energy (gas phase, electronic energies; closed-shell steps only)

reaction energy in kcal/mol
- CSC#C/C(C)=C(/CN)CO → C=[S+][C-]=C=C(C)C(CN)CO: 40.7 ± 0.8
- C=CCC(C)C(=O)[O-] → [CH-]=CCC(C)C(=O)O: 50.3 ± 0.3
- C#CCC(C(=O)[O-])C(F)(F)F → [C-]#CCC(C(=O)O)C(F)(F)F: 26.4 ± 0.8
- C#CCC(C)C(=O)[O-] → [C-]#CCC(C)C(=O)O: 21.4 ± 0.3
- CC(=O)OC(C)C(=O)[O-] → C=C([O-])OC(C)C(=O)O: 19.8 ± 0.4
- C=C=C(NC)C(C)=C=NC → C=C/C(NC)=C(/C)[C]N=C: 4.3 ± 0.7